Easiest reactions found, calculated (electronic energies, gas phase; reactants and products apart; from a machine-learned potential, ±0.03 eV)

**O=C(Cl)CC1CCC1.[SiH4]**
- O=CCC1CCC1.[SiH3]Cl: barrier 1.53 eV, ΔE -1.02 eV
- [SiH3]OC(Cl)CC1CCC1: barrier 1.72 eV, ΔE -1.45 eV  (addition)
- Cl.O=C([SiH3])CC1CCC1: barrier 2.09 eV, ΔE +0.16 eV
- O=C(Cl)C[C@@H]1C[C@H]([SiH3])C1.[H][H]: barrier 3.38 eV, ΔE +0.28 eV
- CC1CCC1.O=C([SiH3])Cl: barrier 3.52 eV, ΔE +0.01 eV